Easiest reactions found, calculated (gas phase, electronic energies; closed-shell steps only)

{"reactant": "CC#CC(=O)C1CO1", "reactions_kj_mol": [{"product": "C=COC(C)=C=C=O", "barrier": 238, "reaction_energy": -59, "error": 2}, {"product": "C=C=C=C(O)C1CO1", "barrier": 258, "reaction_energy": 71, "error": 1, "type": "[1,5] hydrogen shift"}, {"product": "CC#CC(=O)C(C)=O", "barrier": 261, "reaction_energy": -106, "error": 9}, {"product": "CC1=C=C2OC2CO1", "barrier": 298, "reaction_energy": 189, "error": 2}]}